Lowest calculated barriers found (electronic energies, gas phase; products apart; from a machine-learned potential, ±0.6 kcal/mol)

**CN[C@H](C=O)O[C@@H](C)N**

| product | barrier (kcal/mol) | reaction energy (kcal/mol) | kind |
|---|---|---|---|
| CC=N.CNC(O)C=O | 51.7 | +13.4 |  |
| CNC(C)N.O=CC=O | 52.2 | +17.4 |  |